Reactions found by calculation (electronic energies, gas phase; products apart; closed-shell steps only)

CN[C@H:1]1[C@@](C)(F)[C@@H:2]1[CH3:3]>>CN[CH2:1]C(C)(F)[CH:2]=[CH2:3]
broken C1–C2, C3–H4; formed C1–H4
barrier 257 ± 2 kJ/mol, ΔE -34 ± 2 kJ/mol

CN[C@@H:1]1[C@@H:2](C)[C@:3]1(C)F>>CN/[C:1]([CH2:2]C)=[C:3](/C)F
broken C1–H4, C2–C3; formed C2–H4
barrier 305 ± 2 kJ/mol, ΔE -51 ± 2 kJ/mol

CN[C@@H]1[C@@H:1](C)[C@:2]1(C)[F:3]>>CNC1[C:1](C)=[C:2]1C.[FH:3]
broken C1–H4, C2–F3; formed F3–H4
barrier 314 ± 2 kJ/mol, ΔE +125 ± 2 kJ/mol

* * *

CO/C(=C(/C#[C:1]OC)CO)[NH2:2]>>COC(C(=C=[CH:1]OC)CO)=[NH:2]
broken N2–H3; formed C1–H3
barrier 143 ± 3 kJ/mol, ΔE -67 ± 3 kJ/mol

COC#[C:1]/C(CO)=C(/OC)[NH2:2]>>CO[C]/[CH:1]=C(\CO)C(OC)=[NH:2]
broken N2–H3; formed C1–H3
barrier 180 ± 3 kJ/mol, ΔE +54 ± 3 kJ/mol

COC#C/[C:1](=C(\N)OC)[CH2:2][OH:3]>>COC#C/[CH:1]=C(\N)OC.[CH2:2]=[O:3]
broken C1–C2, O3–H4; formed C1–H4
barrier 395 ± 3 kJ/mol, ΔE +70 ± 3 kJ/mol

* * *

C[C@H](NO)NS[C@H]([NH2:1])[SH:2]>>C[C@H](NO)NS[C@H]([NH3+:1])[S-:2]
broken S2–H3; formed N1–H3
barrier 150 ± 3 kJ/mol, ΔE +77 ± 3 kJ/mol

C[C@H](NO)N[S:1][C@H:2](N)[SH:3]>>CC(NO)N[SH:1].N[CH:2]=[S:3]
broken S1–C2, S3–H4; formed S1–H4
barrier 170 ± 3 kJ/mol, ΔE +43 ± 3 kJ/mol

C[C@H](NO)N[S:1][C@@H:2](S)[NH2:3]>>CC(NO)N[SH:1].S[CH:2]=[NH:3]
broken S1–C2, N3–H4; formed S1–H4
barrier 196 ± 3 kJ/mol, ΔE +90 ± 3 kJ/mol

C[C@@H:1](NS[C@H](N)S)[NH:2][OH:3]>>C[C:1](NSC(N)S)=[NH:2].[OH2:3]
broken C1–H4, N2–O3; formed O3–H4
barrier 287 ± 3 kJ/mol, ΔE -137 ± 3 kJ/mol

* * *

CC[C:1](C(=S)S)([CH3:2])[Cl:3]>>CC[C:1](C(=S)S)=[CH2:2].[ClH:3]
broken C1–Cl3, C2–H4; formed Cl3–H4
barrier 209 ± 2 kJ/mol, ΔE +72 ± 2 kJ/mol

CC[C:1](Cl)([CH3:2])[C:3](S)=[S:4]>>CC[C@:1]1(Cl)[C@:3](S)([CH3:2])[S:4]1
broken C1–C2; formed C1–S4, C2–C3
barrier 273 ± 2 kJ/mol, ΔE +34 ± 2 kJ/mol

C[C:3](C(=S)S)([CH2:2][CH3:1])[Cl:4]>>C[C:3](C(=S)S)([CH3:1])[CH2:2][Cl:4]
broken C1–C2, C3–Cl4; formed C1–C3, C2–Cl4
barrier 309 ± 2 kJ/mol, ΔE +4 ± 2 kJ/mol

CC[C:1](C)(Cl)[C:2](=S)[SH:3]>>CC[C:1](C)(Cl)[S:3][CH:2]=S
broken C1–C2, S3–H4; formed C1–S3, C2–H4
barrier 405 ± 9 kJ/mol, ΔE +19 ± 2 kJ/mol

* * *

CC1=C[CH2:1]O[CH:2]1[Cl:3]>>Cc1c[cH:1]o[cH:2]1.[ClH:3]
broken C1–H4, C2–Cl3; formed Cl3–H4
barrier 130 ± 2 kJ/mol, ΔE +13 ± 2 kJ/mol

C[C:1]1=C[CH2:2][O:3][CH:4]1[Cl:5]>>C[C:1](C=[CH2:2])([CH:4]=[O:3])[Cl:5]
broken C2–O3, C4–Cl5; formed C1–Cl5
barrier 214 ± 2 kJ/mol, ΔE +24 ± 2 kJ/mol

* * *

CC(C)/C([S:3][CH2:2][CH3:1])=[C:4](\C)O>>CC(C)C(=[S:3])[CH:4](C)O.[CH2:1]=[CH2:2]
broken C1–H5, C2–S3; formed C4–H5
barrier 209 ± 3 kJ/mol, ΔE +109 ± 3 kJ/mol

CCS/[C:1](=C(/C)[OH:2])C(C)C>>CCS[CH:1](C(C)=[O:2])C(C)C
broken O2–H3; formed C1–H3
barrier 252 ± 3 kJ/mol, ΔE -34 ± 3 kJ/mol

CCS/C(C(C)C)=[C:1](/[CH3:2])[OH:3]>>CCSC(C(C)C)=[C:1]=[CH2:2].[OH2:3]
broken C1–O3, C2–H4; formed O3–H4
barrier 356 ± 3 kJ/mol, ΔE +127 ± 3 kJ/mol

CCS/C(C(C)C)=[C:1](/[CH3:2])[OH:3]>>CCSC(C(C)C)=[C:1]=[O:3].[CH4:2]
broken C1–C2, O3–H4; formed C2–H4
barrier 388 ± 3 kJ/mol, ΔE +66 ± 3 kJ/mol

CC(C)/[C:2](SC[CH3:1])=[C:3](\C)O>>CC(C)[C@@:2]1([C@@H:3](C)O)SC[CH2:1]1
broken C1–H4; formed C1–C2, C3–H4
barrier 444 ± 3 kJ/mol, ΔE +16 ± 3 kJ/mol